Calculated reactions (gas phase, electronic energies; relative to separate molecules; closed-shell steps only)

From NC1(C(=O)Br)CC1
- NC(=C=O)CCBr: barrier 63.6 ± 0.5 kcal/mol
- OC1(Br)NC12CC2: barrier 78.0 ± 0.5 kcal/mol


From C#CCC=C=CCC(C)=O
- C=C1CC1C#CCC(C)=O: barrier 51.6 ± 0.4 kcal/mol


From CSC=C=CCC(C)(C)C
- C#CCCC(C)(C)C.C=S: barrier 48.1 ± 0.7 kcal/mol
- CC1S/C1=C\CC(C)(C)C: barrier 73.7 ± 2.1 kcal/mol
- C=C=CCC(C)(C)C.C=S: barrier 78.2 ± 0.7 kcal/mol


From [SiH3]C=C=CCCl
- C#CC=C.[SiH3]Cl: barrier 44.7 ± 0.5 kcal/mol
- C=C/C(Cl)=C/[SiH3]: barrier 46.1 ± 0.4 kcal/mol
- C=CC#C[SiH3].Cl: barrier 46.8 ± 0.5 kcal/mol
- C#CC([SiH3])CCl: barrier 52.9 ± 0.4 kcal/mol
- C=C=C=C[SiH3].Cl: barrier 61.1 ± 0.5 kcal/mol


From CC=C=CS
- C/C=C\C=S: barrier 47.3 ± 0.4 kcal/mol
- CCC1=CS1: barrier 55.4 ± 0.4 kcal/mol
- C#CC(C)S: barrier 58.5 ± 0.4 kcal/mol
- CC#CC=S.[H][H]: barrier 63.5 ± 0.3 kcal/mol
- C=C/C=C\S: barrier 70.2 ± 0.3 kcal/mol
- C.C#CC=S: barrier 83.9 ± 0.3 kcal/mol


From CC=C=Cc1ccc(C)cc1
- CC#C/C=C1/C=CC(C)=CC1: barrier 61.5 ± 0.5 kcal/mol


From CC/C=C/C(C)OCN
- C/C=C/CCC.NC=O: barrier 45.4 ± 0.6 kcal/mol
- CCC[C@H]1NCO[C@@H]1C: barrier 61.4 ± 0.6 kcal/mol
- CC[C@H]1C[C@H](C)OCN1: barrier 63.8 ± 0.6 kcal/mol
- CCC[C@H]1NCO[C@H]1C: barrier 65.1 ± 0.6 kcal/mol
- CCC[C@H]1C[C@H]1OCN: barrier 84.9 ± 0.6 kcal/mol
- C/C=C\C=C/C.NCO: barrier 85.9 ± 0.6 kcal/mol


From CC(O)(Br)/N=C1\NO1
- C/C(O)=N\C(=O)NBr: barrier 3.1 ± 0.6 kcal/mol
- CC(O)(Br)N1NC1=O: barrier 18.0 ± 2.1 kcal/mol
- C/C(Br)=N/C(=O)NO: barrier 21.2 ± 0.6 kcal/mol
- NCC(O)(Br)N=C=O: barrier 31.1 ± 0.6 kcal/mol


From C=C1C2=C(C)SN12.O=C1SS1
- CC12OC3(CC4=C1N4S2)SS3: barrier 26.3 ± 0.9 kcal/mol


From C[C@]1(F)CC[C@]1(F)C(N)=O
- C[C@]1(F)CC[C@]1(F)C(=N)O: barrier 47.7 ± 0.7 kcal/mol


From CSC=C=CCSC
- C=C/C=C\SC.C=S: barrier 39.3 ± 0.6 kcal/mol
- C#CCCSC.C=S: barrier 48.0 ± 0.6 kcal/mol
- C#CC(CSC)SC: barrier 61.4 ± 0.6 kcal/mol


From C=CC=C=CC
- C/C=C1/C=CC1: barrier 38.2 ± 0.2 kcal/mol
- C/C=C1\C=CC1: barrier 38.6 ± 0.2 kcal/mol
- CC#C/C=C\C: barrier 47.7 ± 0.3 kcal/mol
- C=CC1=CC1C: barrier 57.6 ± 0.3 kcal/mol
- CC1=CC=CC1: barrier 66.5 ± 0.3 kcal/mol
- C=C/C=C\C=C: barrier 71.9 ± 0.3 kcal/mol
- C#C.C#CCC: barrier 75.9 ± 0.3 kcal/mol